Loss of methanol, calculated (electronic energies, gas phase; closed-shell steps only; machine-learned potential, ±0.6 kcal/mol)

barrier in kcal/mol
- CCC(O)(OC)P(C)C → CCC(=O)P(C)C.CO: 42.1
- C/C=C1\CO[SiH2]NC1OC → C/C=C1/C=N[SiH2]OC1.CO: 54.3
- C=CON(C)OC → C=CON=C.CO: 52.4
- C=C(C)C(=N)N(C)OC → C=NC(=N)C(=C)C.CO: 58.8
- C=C(COB(C)C)OC → C=C=COB(C)C.CO: 90.0
- COC(O)N(N)C#N → CO.N#CN(N)C=O: 45.7
- O=CC(S)(Cl)CO → CO.O=CC(=S)Cl: 75.2
- CC(=O)/C(C)=C/C(O)CO → CC(=O)/C(C)=C/C=O.CO: 104.7
- CCC(O)(OC)P(C)C → C/C=C(\O)P(C)C.CO: 62.5
- CCC(NC)N(C)CO → C=NC(CC)NC.CO: 96.0
- C=C(PC)[C@H](CC)[C@H](P)OC → C=C(PC)C(C=P)CC.CO: 49.9
- COCCC(C)(N)S → C=CC(C)(N)S.CO: 71.6